Calculated reactions (electronic energies, gas phase; closed-shell steps only)

# CC[C@@]1(C)[C@H](O)CC1(C)C

| product | barrier (kcal/mol) | kind |
|---|---|---|
| C=C(C)C.CC/C(C)=C/O | 65 ± 2 | retro-[2+2] cycloaddition |
| CCC1(C)C=CC1(C)C.O | 77 ± 1 | loss of water |
| CCC(C)(C=O)C(C)(C)C | 77 ± 1 |  |
| CCC(C)C(C)(C)CC=O | 79 ± 1 |  |